Computed reactions and barriers (electronic energies, gas phase; machine-learned potential, ±1.2 kJ/mol)

reactant: C[C+](CC(O)=[O:2])[CH3:1]
product: CC(CC(=[OH+])[OH:2])=[CH2:1]
bonds: broken C1-H3; formed O2-H3
reaction energy: -44 kJ/mol
barrier: 10 kJ/mol